Computed reactions and their energies (gas phase, no zero-point energy; reactants and products apart; closed-shell steps only; from a machine-learned potential, ±3 kJ/mol)

Reactions of C/C(O)=C(\N)COC#N
- C=C(N)C(C)(O)N=C=O: energy change -128 kJ/mol  ([3,3] sigmatropic shift)
- C/C(O)=C1/COC(=N)N1: energy change -91 kJ/mol

---

Reactions of C#CC(=N)/C(C)=C(/C)CC
- C#C/C(N)=C(C)/C(C)=C\C: energy change -16 kJ/mol  ([1,5] hydrogen shift)

---

Reactions of C/N=N/[C@@](C)(C=O)[C@H](C)F
- C=CF.CN/N=C(\C)C=O: energy change 81 kJ/mol
- C=[N+]1[N-][C@](C)([C@H](C)F)[C@H]1O: energy change 99 kJ/mol
- C=CC(C)(C=O)/N=N/C.F: energy change 71 kJ/mol  (loss of hydrogen fluoride)
- C=NN[C@@](C)(C=O)[C@H](C)F: energy change -4 kJ/mol  ([1,3] hydrogen shift)
- C/N=N/C(C)=C(/C)F.C=O: energy change 114 kJ/mol  (loss of formaldehyde)

---

Reactions of C1NOC12NS2.CC1(OP)CS1
- C[C@@]([S-])(C[O+]1NC[C@@]12NS2)OP: energy change 135 kJ/mol